Calculated relative energies of isomers, kJ/mol (gas phase, electronic energies; best shapes found; from a machine-learned potential, ±3 kJ/mol)

CC(C=O)C(=S)C(N)=S < CC(C=O)C1=C(N)SS1 < CC1=C(C(N)=S)SOC1 < CC1=COS/C1=C(\N)S < CC1=C(C(=N)S)SOC1 < C=C1COS/C1=C(\N)S < CC12COSC1=C(N)S2 < CC1CO[S+]2SC([NH-])=C12
0, 38, 48, 85, 97, 121, 137, 151